Easiest calculated reactions found for FC(F)(F)OC1=CCC1, by partner (gas phase, electronic energies; relative to separate molecules; machine-learned potential, ±3 kJ/mol)

- methanethiol → CSC1(OC(F)(F)F)CCC1 (barrier 183 kJ/mol, reaction energy -115 kJ/mol)
- dimethylamine → CN(C)C1(OC(F)(F)F)CCC1 (barrier 193 kJ/mol, reaction energy -103 kJ/mol)
- phosphaethene → FC(F)(F)OC1=CCC1CP (barrier 74 kJ/mol, reaction energy -106 kJ/mol)
- hydrogen fluoride → FC(F)(F)OC1(F)CCC1 (barrier 182 kJ/mol, reaction energy -91 kJ/mol)
- hydrogen sulfide → FC(F)(F)OC1(S)CCC1 (barrier 187 kJ/mol, reaction energy -98 kJ/mol)
- cyclopentadiene → FC(F)(F)O[C@H]1CC[C@@H]1C1C=CC=C1 (barrier 136 kJ/mol, reaction energy -122 kJ/mol)